Isomers by computed energy, kcal/mol (gas phase, no zero-point energy; best shapes found)

CC(N)C(=O)C=N  0.0
C=CC(=O)C(N)N  1.4 ± 0.5
C[C@@H]1N[C@H](N)C1=O  7.5 ± 0.5

CB1CC=CNC1=O  0.0
CB1CC=CN=C1O  7.5 ± 0.6
CB1CCC=NC1=O  13.1 ± 0.6

NC(=O)OCC(=O)Cl  0.0
NOC1(Cl)COC1=O  72.7 ± 0.6
O=C1NOC1(Cl)CO  74.3 ± 0.6

C=C1[C@@H](C)OC[C@@H]1[C@@H](O)Cl  0.0
C=C(C(=C)[C@@H](O)Cl)[C@@H](C)O  11.1 ± 0.7
C[C@@H](O)C1=C([C@@H](O)Cl)CC1  11.8 ± 0.7
C=C1[C@H](Cl)O[C@@]1(C)[C@@H](C)O  13.5 ± 0.7
C/C(=C1/C[C@@]1(C)O)[C@@H](O)Cl  23.4 ± 0.7

CC1=C(C)O[SiH2]CC1  0.0
C/C=C(\C)CC[SiH]=O  19.8 ± 0.6
C=C=C(C)CC[SiH2]O  23.8 ± 0.6
C=C=C(C)O[SiH2]CC  33.6 ± 0.6
CC(=O)/C(C)=C\C[SiH3]  35.1 ± 0.6
C=C(CC[SiH3])C(C)=O  36.6 ± 0.6
C=[SiH]OC(C)C(=C)C  41.5 ± 0.6

C[C@]1(F)N[C@H]2NC[C@H]2O1  0.0
[C-]#[N+]CCOC(C)(N)F  6.8 ± 0.6
C=N/C=C/OC(C)(N)F  8.3 ± 0.6
C[C@@](N)(F)O[C@H]1C=NC1  15.6 ± 0.6

COB([O-])O  0.0
[O-]B(O)CO  18.1 ± 0.4
O[B-]1(O)CO1  31.9 ± 0.3
OC=[B-](O)O  55.4 ± 0.3
[CH2-][OH+][B-](=O)O  60.6 ± 0.4

CC[SiH](Cl)COC=O  0.0
CCC[SiH2]OC(=O)Cl  1.3 ± 0.6
CC[Si@@H]1CO[C@H](Cl)O1  13.1 ± 0.6
CC[SiH2]COC(=O)Cl  36.8 ± 0.6

C=N[C@@H]1CS[C@@H](C)N1C  0.0
C/N=C\CS/C(C)=N/C  5.8 ± 0.6
C=NC(C)SC/C=N\C  14.6 ± 0.6

CC1(OC=O)N=CCO1  0.0
CC(=O)/N=C\COC=O  2.9 ± 0.6
C/C(=N/C=C\O)OC=O  8.7 ± 0.7
CC1(C=O)N=CCOO1  75.6 ± 0.6